Calculated relative energies of isomers, kJ/mol (electronic energies, gas phase; best shapes found; ±2 kJ/mol)

| isomer | energy |
|---|---|
| C1C[SiH2]N[SiH2]1 | 0 |
| C=C[SiH2]N[SiH3] | 107 |
| CC[SiH2]N=[SiH2] | 166 |
| N=[SiH]CC[SiH3] | 245 |
| [CH-]1C[SiH2][NH2+][SiH2]1 | 251 |

| isomer | energy |
|---|---|
| C[n+]1csc([O-])c1 | 0 |
| C=NC1CC(=O)S1 | 18 |
| C=NC1CSC1=O | 24 |
| CN1[C@H]2C(=O)S[C@H]21 | 107 |
| C=NC1C=C(O)S1 | 113 |
| CN1C=C1C(O)=S | 279 |